Loss of carbon monoxide, calculated (electronic energies, gas phase; products apart; closed-shell steps only)

reaction energy, barrier in kJ/mol
C[C@H]1CO[C@H]1OC=O → C[C@H]1CO[C@H]1O.[C-]#[O+]: 38 ± 1, 276 ± 1
CC(O)C1(C=O)C=C1 → CC(O)C1=CC1.[C-]#[O+]: 21 ± 1, 223 ± 1
NC(=O)C(=O)C1CC1 → NCCC=C=O.[C-]#[O+]: 105 ± 2, 434 ± 9
CC1(C)PC1(C)C=O → CC1PC1(C)C.[C-]#[O+]: 14 ± 2, 352 ± 2
NC(=O)C(=O)C1CC1 → C=CCC(N)=O.[C-]#[O+]: 8 ± 2, 371 ± 2
CCN(N)[SiH](OCCl)C(=O)Cl → CCN(N)[SiH](Cl)OCCl.[C-]#[O+]: -101 ± 3, 56 ± 3
N#CC(=O)C1CC1 → C=CCC#N.[C-]#[O+]: -24 ± 2, 302 ± 2
O=C(O)C(=O)C1CC1 → O=C(O)C1CC1.[C-]#[O+]: 4 ± 1, 256 ± 1
O=C[C@H]1C=CCC[C@H]1Cl → ClC1CC=CCC1.[C-]#[O+]: -6 ± 3, 321 ± 3
C[Si](C)(C)C(=O)C1CC1 → C=CC[Si](C)(C)C.[C-]#[O+]: -25 ± 3, 298 ± 3
N=C(Br)C(=C=O)C=O → NC(Br)=C=C=O.[C-]#[O+]: 61 ± 2, 174 ± 3
COC(=O)C(=O)C(F)=S → COC(=O)C(F)=S.[C-]#[O+]: -6 ± 3, 239 ± 3